Loss of acetaldehyde: 6 computed examples (gas phase, electronic energies; products apart; closed-shell steps only; machine-learned potential)

(barrier, reaction energy; kcal/mol)
CO[C@H]1C[C@@H]1O[C@@H](C)O | CC=O.CO[C@H]1C[C@@H]1O | 46.3 ± 0.4 | 12.8 ± 0.4
C[C@@H](N)C(=O)[C@H](C)[C@H](C)O | C/C=C(/O)C(C)N.CC=O | 39.2 ± 0.7 | 22.6 ± 0.7
C=C(C)C1OCCO1 | C=C(C)C=O.CC=O | 83.1 ± 0.4 | 3.5 ± 0.3
CNC#CC(C)O | C#CNC.CC=O | 66.1 ± 0.5 | 15.3 ± 0.5
C/C=C/C(C)(OC)OCC | CC/C=C(/C)OC.CC=O | 46.6 ± 0.4 | 11.6 ± 0.4
C[C@@H](N)C(=O)[C@H](C)[C@H](C)O | CC=O.CCC(=O)C(C)N | 89.1 ± 0.7 | 13.0 ± 0.7